Computed reactions, easiest found (electronic energies, gas phase; relative to separate molecules; from a machine-learned potential, ±0.8 kcal/mol)

From COCOCNC(C)=O.NO
* COCOCNC(C)(O)ON, ΔE = +1 kcal/mol   barrier 39 kcal/mol  (addition)